Easiest reactions found, calculated (electronic energies, gas phase; relative to separate molecules; products apart, ions in contact; closed-shell steps only)

From C[C@@H](F)[C@@H]1[SiH2]N1C

| product | reaction energy (eV) | barrier (eV) | kind |
|---|---|---|---|
| C/C=C/N(C)[SiH2]F | -3.10 ± 0.02 | 0.89 ± 0.02 |  |
| CN[SiH2]/C=C(/C)F | -1.26 ± 0.02 | 2.60 ± 0.09 |  |
| C/C=C1/[SiH2]N1C.F | +0.68 ± 0.02 | 2.73 ± 0.02 | loss of hydrogen fluoride |

From CO[C@@H]([C@@H](C)O)[C@@H](C)/C=C/O

| product | reaction energy (eV) | barrier (eV) | kind |
|---|---|---|---|
| CO[C@@H]1[C@@H](C)C[C@@H](O)O[C@@H]1C | -0.78 ± 0.02 | 2.58 ± 0.02 |  |
| C.C[C@@H](O)C(=O)[C@@H](C)/C=C/O | -0.24 ± 0.02 | 3.99 ± 0.09 | loss of methane |

From B1CCC12CN2.COC(=S)CP

| product | reaction energy (eV) | barrier (eV) | kind |
|---|---|---|---|
| CO[C@@]1(CP)CC[C@@]2(BS1)CN2 | -2.46 ± 0.04 | 0.72 ± 0.04 |  |

From N=C(SCO)C(CO)CS

| product | reaction energy (eV) | barrier (eV) | kind |
|---|---|---|---|
| C=O.NC(=S)C(CO)CS | +0.35 ± 0.03 | 0.70 ± 0.03 | loss of formaldehyde |
| C=O.N=C(S)C(CO)CS | +1.03 ± 0.03 | 2.49 ± 0.03 | loss of formaldehyde |
| N[C@@]1(SCO)OC[C@@H]1CS | +0.48 ± 0.03 | 2.75 ± 0.03 |  |
| C=C(CS)C(=N)SCO.O | +0.47 ± 0.03 | 2.81 ± 0.03 | loss of water |

From CNC(C)(S)C#N

| product | reaction energy (eV) | barrier (eV) | kind |
|---|---|---|---|
| C[NH2+]C(C)([S-])C#N | +0.78 ± 0.02 | 1.31 ± 0.02 | [1,3] hydrogen shift |
| C#N.CNC(C)=S | +0.17 ± 0.02 | 1.83 ± 0.02 | loss of hydrogen cyanide |
| C/N=C(/C)C#N.S | +0.50 ± 0.02 | 1.90 ± 0.02 | loss of hydrogen sulfide |
| C=N.CC(S)=C=N | +1.80 ± 0.02 | 2.86 ± 0.02 |  |
| CNC1(C)SC1=N | +0.60 ± 0.02 | 2.91 ± 0.02 |  |

From CC(C)(F)/C(F)=C/Br

| product | reaction energy (eV) | barrier (eV) | kind |
|---|---|---|---|
| C=C(C)/C(F)=C/Br.F | +0.55 ± 0.02 | 2.60 ± 0.02 | loss of hydrogen fluoride |
| CC(C)=C(F)C(F)Br | +0.15 ± 0.02 | 2.87 ± 0.02 | [1,3] shift of a group |
| CC1(C)C(Br)C1(F)F | +0.42 ± 0.02 | 2.93 ± 0.09 |  |
| C[C@@]1(F)C[C@]1(F)CBr | +0.41 ± 0.02 | 3.47 ± 0.03 |  |
| C.C=C(F)/C(F)=C/Br | +1.04 ± 0.02 | 3.69 ± 0.09 | loss of methane |
| CC1(F)C/C1=C\Br.F | +1.45 ± 0.02 | 4.66 ± 0.02 | loss of hydrogen fluoride |
| CC(C)(F)/C=C(\F)Br | +0.15 ± 0.02 | 4.99 ± 0.03 |  |

From C/[O+]=C\O

| product | reaction energy (eV) | barrier (eV) | kind |
|---|---|---|---|
| C[OH+]C=O | +0.92 ± 0.01 | 2.22 ± 0.01 | [1,3] shift of a group |
| C=[O+]C=O.[H][H] | +2.38 ± 0.01 | 2.86 ± 0.01 | loss of hydrogen |
| C[O+]=C=O.[H][H] | +1.93 ± 0.01 | 4.06 ± 0.01 | loss of hydrogen |
| C[OH+][C]O | +2.49 ± 0.01 | 4.28 ± 0.01 | [1,2] hydrogen shift |

From N=C(O)OC=S.S=C1C=NC1

| product | reaction energy (eV) | barrier (eV) | kind |
|---|---|---|---|
| NC(=O)OC=S.S=C1C=NC1 | -0.89 ± 0.03 | 0.60 ± 0.03 | hydrogen shift, carried by another molecule |
| O=C(NSC1C=NC1)OC=S | -1.22 ± 0.03 | 0.96 ± 0.03 | addition |
| N=C(O)O[C@@H](S)[C@@H]1N=CC1=S | -0.91 ± 0.03 | 1.30 ± 0.03 | addition |
| N=C(O)OC1SC2=CN(C2)S1 | +1.42 ± 0.03 | 1.61 ± 0.03 | [4+2] cycloaddition |
| N=C(O)OC(S)SC1=CN=C1 | +0.87 ± 0.03 | 1.84 ± 0.03 | addition |

From CNOCC/C=C(\C)NN

| product | reaction energy (eV) | barrier (eV) | kind |
|---|---|---|---|
| C/C(=C\CCO)NN.C=N | -0.63 ± 0.03 | 2.64 ± 0.03 |  |

From CCC[C@@H]1CC[C@H](O)C[C@H]1N

| product | reaction energy (eV) | barrier (eV) | kind |
|---|---|---|---|
| CCC[C@H]1C=C[C@@H](O)CC1.N | +0.72 ± 0.03 | 3.28 ± 0.03 | loss of ammonia |
| CCC[C@@H]1CCC=C[C@H]1N.O | +0.59 ± 0.03 | 3.28 ± 0.03 | loss of water |
| CCC[C@H](CCC=O)[C@@H](C)N | +0.59 ± 0.03 | 4.12 ± 0.03 |  |
| CCC[C@H](CC)[C@H](N)CC=O | +0.63 ± 0.03 | 4.21 ± 0.03 |  |

From CC(F)(Cl)OC=O

| product | reaction energy (eV) | barrier (eV) | kind |
|---|---|---|---|
| CC(=O)F.Cl.[C-]#[O+] | +0.05 ± 0.02 | 1.48 ± 0.02 |  |
| CC(=O)F.O=CCl | +0.11 ± 0.02 | 1.57 ± 0.02 |  |
| C=C(F)Cl.O=CO | +0.91 ± 0.02 | 2.36 ± 0.02 | loss of formic acid |
| O=COC(F)CCl | +0.04 ± 0.02 | 3.46 ± 0.02 |  |

From COC(N)CC(C)=O

| product | reaction energy (eV) | barrier (eV) | kind |
|---|---|---|---|
| C=C(C)O.COC=N | +0.94 ± 0.02 | 1.79 ± 0.02 |  |
| CC(=O)/C=C/N.CO | +0.57 ± 0.02 | 2.31 ± 0.02 | loss of methanol |
| CC(=O)CC=N.CO | +0.79 ± 0.02 | 2.57 ± 0.02 | loss of methanol |
| C=C(O)CC(N)OC | +0.53 ± 0.02 | 2.99 ± 0.03 | [1,3] hydrogen shift |
| C.COC1CC(=O)N1 | +0.52 ± 0.02 | 4.10 ± 0.03 | loss of methane |